[4+2] cycloaddition: 10 computed examples (gas phase, no zero-point energy; relative to separate molecules; ±3 kJ/mol)

(barrier; kJ/mol)
C=C(P)C(F)=S.CC(C)=C=C=S>>CC(C)=C=C1CC(P)=C(F)SS1  49
C=P.CC(=C=O)c1cccs1>>CC(=C=O)[C@]12C=C[C@H](CP1)S2  67
C1=CCC=C1.N#CCCC=C=O>>O=C=CCCC1=N[C@H]2C=C[C@@H]1C2  114
CC#CC(C)=C=O.c1ccoc1>>CC1=C=C(C)[C@H]2OC=C[C@H]2C1=O  133
C#[N+][O-].CC(=C=O)C=O>>Cc1coc[n+]([O-])c1=O  147
C#CCC=C=O.c1ccncc1>>C#CC/C=C1/O[C@H]2C=C[C@@H]1C=N2  148
CCCC=C=O.c1c[nH]cn1>>CCC[C@H]1C(=O)[C@@H]2C=N[C@H]1N2  154
O=C=CCC=O.c1c[nH]cn1>>O=CC[C@H]1C(=O)[C@@H]2N=C[C@H]1N2  154
O=C=CCCl.Oc1ccccc1>>O=C1[C@H]2C=C[C@H](C(O)=C2)[C@@H]1CCl  181
CC(=C=O)C#N.c1c[nH]cn1>>CC1=C=N[C@H]2N=CN[C@@H]2C1=O  197